Addition, calculated barrier and reaction energy (gas phase, electronic energies; relative to separate molecules; closed-shell steps only; from a machine-learned potential, ±4 kJ/mol)

barrier, reaction energy in kJ/mol
FC/N=C\Br.Sc1c[nH]oss1>>FCN[C@H](Br)[C@H]1NOSSC1=S  65  -91
C#CPCOC.CC/C=C/ON>>CCC(C=C=PCOC)CON  144  -116
C=NC(=N)Cl.OC1=C(F)CN1>>C=N[C@](N)(Cl)[C@@]1(F)CNC1=O  44  -227
C/C=N\OC.S=C1NO1>>C=CN(OC)C1(S)NO1  142  -10
CC(=S)SN.S=c1occn1Cl>>CC(=S)SNC1(S)OC=CN1Cl  173  13
C=CC(F)Br.CSC(C)=O>>CSC(C)(O)C/C=C(/F)Br  187  -11
CC1=C(O)ON1C.CPOCF>>CN1O[C@H](O)[C@@]1(C)P(C)OCF  132  -132
COC(F)CP.O=C1C=C1Br>>CO[C@H](F)CPO[C@@H]1C=C1Br  243  -67
C=C/C(P)=C\O.[SH+]=CC=[B-]1CC1>>C[C@H](/C(P)=C\O)[C@@H](C=S)B1CC1  96  -55
BrC1CCNO1.O=C/N=C1\CS1>>O[C@H](/N=C1\CS1)N1CC[C@@H](Br)O1  121  -45
NC=C=NCF.SC1=CCP1>>NC(/C=N/CF)SC1=CCP1  73  -159
C=C1C(=S)C1N.CNN1CC1=S>>CNN1C=C1SC[C@H]1C(=S)[C@H]1N  185  2
CCC1=C(S)C1.CNSC=O>>CC[C@]1([C@@H](O)SNC)CC1=S  115  -91
NCOC=S.NSC=S>>NSC([S-])[NH2+]COC=S  82  68
BC(N)=C(Cl)Cl.CC1CCSO1>>[BH2-]=C([NH3+])C(Cl)(Cl)C1(C)CCSO1  240  -23